Easiest calculated reactions found for CC#CC1CN1, by partner (gas phase, no zero-point energy; relative to separate molecules; closed-shell steps only; from a machine-learned potential)

- isoprene → CC1=CCC(C)=C(C2CN2)C1 (barrier 117 ± 3 kJ/mol, reaction energy -237 ± 3 kJ/mol)
- furan → CC1=C([C@@H]2CN2)[C@H]2C=C[C@@H]1O2 (barrier 120 ± 3 kJ/mol, reaction energy -49 ± 3 kJ/mol)
- boron trifluoride → CC1=C([B-](F)(F)F)C2C[NH+]12 (barrier 131 ± 3 kJ/mol, reaction energy 74 ± 3 kJ/mol)
- acetic acid → C/C=C(/OC(C)=O)C1CN1 (barrier 142 ± 3 kJ/mol, reaction energy -98 ± 3 kJ/mol)
- dimethylborane → C=C=C([BH-](C)C)C1C[NH2+]1 (barrier 145 ± 3 kJ/mol, reaction energy 40 ± 3 kJ/mol)
- methyl vinyl ether → COCCC(C)=C=C1CN1 (barrier 159 ± 3 kJ/mol, reaction energy -43 ± 3 kJ/mol)
- hydroxyborane → CC1=C([BH2-]O)C2C[NH+]12 (barrier 175 ± 2 kJ/mol, reaction energy 112 ± 2 kJ/mol)
- methanethiol → CC#CC(CN)SC (barrier 181 ± 9 kJ/mol, reaction energy -139 ± 2 kJ/mol)
- aniline → C/C(=C\[C@@H]1CN1)[C@H]1C=CC=CC1=N (barrier 187 ± 4 kJ/mol, reaction energy -31 ± 4 kJ/mol)
- silane → CC#CC(C)N[SiH3] (barrier 249 ± 2 kJ/mol, reaction energy -225 ± 2 kJ/mol)